Calculated reactions, lowest barriers found (gas phase, electronic energies; reactants and products apart; machine-learned potential)

C=C1CCC(C)C1=C=O

| product | barrier (eV) | reaction energy (eV) | kind |
|---|---|---|---|
| CC1CCC2=C1C(=O)C2 | 1.56 ± 0.02 | 0.45 ± 0.02 | ring closure (ring of 4) |
| C=CCCC(=C)C#CO | 2.93 ± 0.02 | 2.14 ± 0.02 |  |
| C=CCCC(=C)C=C=O | 3.68 ± 0.02 | 0.79 ± 0.02 |  |
| C[C@H]1C(=C=O)[C@]2(C)C[C@H]12 | 3.99 ± 0.09 | 1.39 ± 0.02 |  |


CCC/C=C(/O)SC

| product | barrier (eV) | reaction energy (eV) | kind |
|---|---|---|---|
| CCCC=C=O.CS | 2.05 ± 0.02 | 0.71 ± 0.02 | loss of methanethiol |
| CCCCC(=O)SC | 2.18 ± 0.02 | -0.89 ± 0.02 | [1,3] hydrogen shift |
| C.CC/C=C/C(O)=S | 2.74 ± 0.02 | -0.01 ± 0.02 | loss of methane |
| CCC[C@H]1S[C@]1(C)O | 2.93 ± 0.09 | -0.27 ± 0.02 |  |
| CCCC#CSC.O | 3.52 ± 0.02 | 1.14 ± 0.02 | loss of water |


N=C(S)CON.N=N/C(Cl)=C\N

| product | barrier (eV) | reaction energy (eV) | kind |
|---|---|---|---|
| N=N/C(Cl)=C\N.NOCC(N)=S | 1.39 ± 0.04 | -0.48 ± 0.04 | hydrogen shift, carried by another molecule |
| N=N/C(Cl)=C\NC(N)(S)CON | 1.86 ± 0.04 | -0.53 ± 0.04 | addition |


C=CC(C)(OCl)OSCC

| product | barrier (eV) | reaction energy (eV) | kind |
|---|---|---|---|
| CCSO[C@]1(C)O[C@@H]1CCl | 2.21 ± 0.10 | -1.43 ± 0.03 |  |
| C=CC(C)=O.CCSOCl | 2.46 ± 0.03 | 0.21 ± 0.03 |  |
| C=CC(C)(O)OCl.CC=S | 2.49 ± 0.03 | 0.13 ± 0.03 |  |